Calculated barriers (gas phase, no zero-point energy; relative to separate molecules; closed-shell steps only; machine-learned potential)

{
 "reactant": "C[C@]1(F)C[C@@](C)(O)O1",
 "reactions_kj_mol": [
  {
   "product": "CC(=O)CC(C)(O)F",
   "barrier": 176,
   "error": 2
  },
  {
   "product": "C=C(C)O.CC(=O)F",
   "barrier": 194,
   "error": 2,
   "type": "retro-[2+2] cycloaddition"
  },
  {
   "product": "C=C(C)F.CC(=O)O",
   "barrier": 238,
   "error": 2,
   "type": "retro-[2+2] cycloaddition"
  },
  {
   "product": "C=C1CC(C)(O)O1.F",
   "barrier": 246,
   "error": 2,
   "type": "loss of hydrogen fluoride"
  },
  {
   "product": "CC1=CC(C)(O)O1.F",
   "barrier": 247,
   "error": 2,
   "type": "loss of hydrogen fluoride"
  },
  {
   "product": "C.CC1(F)CC(=O)O1",
   "barrier": 368,
   "error": 2,
   "type": "loss of methane"
  }
 ]
}

{
 "reactant": "C=C/N=C(/F)Cl.O=C1NCC1F",
 "reactions_kj_mol": [
  {
   "product": "C/C=N\\[C@@](F)(Cl)N1C[C@H](F)C1=O",
   "barrier": 141,
   "error": 4,
   "type": "addition"
  },
  {
   "product": "C/C=N\\[C@@](F)(Cl)N1C[C@@H](F)C1=O",
   "barrier": 142,
   "error": 4,
   "type": "addition"
  }
 ]
}

{
 "reactant": "C/C=N/[SiH2]/C(=C/C)OC",
 "reactions_kj_mol": [
  {
   "product": "CO[C@@]12[SiH2]N1[C@@H](C)[C@@H]2C",
   "barrier": 197,
   "error": 3
  },
  {
   "product": "C=CN[SiH2]/C(=C/C)OC",
   "barrier": 285,
   "error": 3,
   "type": "[1,3] hydrogen shift"
  }
 ]
}

{
 "reactant": "CSC[C@@]1(S)OC[C@@H]1C",
 "reactions_kj_mol": [
  {
   "product": "CSCC(=S)C(C)CO",
   "barrier": 140,
   "error": 3
  },
  {
   "product": "C/C=C(\\S)CSC.C=O",
   "barrier": 200,
   "error": 3,
   "type": "retro-[2+2] cycloaddition"
  },
  {
   "product": "C=CC.CSCC(=O)S",
   "barrier": 269,
   "error": 3,
   "type": "retro-[2+2] cycloaddition"
  },
  {
   "product": "CSC/C(S)=C(/C)CO",
   "barrier": 371,
   "error": 3
  }
 ]
}

{
 "reactant": "CC/C=C(/OC)C(O)CC",
 "reactions_kj_mol": [
  {
   "product": "C/C=C/C(=C/CC)OC.O",
   "barrier": 303,
   "error": 2,
   "type": "loss of water"
  },
  {
   "product": "CC[C@@H](C)C(=O)[C@H](O)CC",
   "barrier": 316,
   "error": 2,
   "type": "[1,3] shift of a group"
  },
  {
   "product": "C/C=C/C(=C/O)OC.CC",
   "barrier": 326,
   "error": 2,
   "type": "loss of ethane"
  },
  {
   "product": "CC.CC/C=C(\\C=O)OC",
   "barrier": 392,
   "error": 2,
   "type": "loss of ethane"
  },
  {
   "product": "C=O.CC/C=C\\C(O)CC",
   "barrier": 428,
   "error": 2,
   "type": "loss of formaldehyde"
  }
 ]
}

{
 "reactant": "C1OCC2=C1S2",
 "reactions_kj_mol": [
  {
   "product": "S=C1C=COC1",
   "barrier": 69,
   "error": 2
  },
  {
   "product": "C=C1OCC1=S",
   "barrier": 164,
   "error": 2
  },
  {
   "product": "C=C1SC1C=O",
   "barrier": 191,
   "error": 9
  },
  {
   "product": "C1=C2SC2=CO1.[H][H]",
   "barrier": 223,
   "error": 2,
   "type": "loss of hydrogen"
  }
 ]
}

{
 "reactant": "CC1=NCC(=O)P1",
 "reactions_kj_mol": [
  {
   "product": "C=NC(C)=P.[C-]#[O+]",
   "barrier": 175,
   "error": 2,
   "type": "retro-[4+1] cycloaddition"
  },
  {
   "product": "CC1=NCC(O)=P1",
   "barrier": 239,
   "error": 2,
   "type": "[1,3] hydrogen shift"
  },
  {
   "product": "CC1=PC(=O)CN1",
   "barrier": 244,
   "error": 2
  },
  {
   "product": "C=N/C(C)=P\\C=O",
   "barrier": 257,
   "error": 9
  },
  {
   "product": "CC(=P)/N=C\\C=O",
   "barrier": 257,
   "error": 2
  },
  {
   "product": "C=C1NCC(=O)P1",
   "barrier": 290,
   "error": 2,
   "type": "[1,3] hydrogen shift"
  },
  {
   "product": "Cc1ncc(O)[pH]1",
   "barrier": 301,
   "error": 2,
   "type": "[1,3] hydrogen shift"
  },
  {
   "product": "C.O=C1CN=C=P1",
   "barrier": 354,
   "error": 2,
   "type": "loss of methane"
  }
 ]
}

{
 "reactant": "C[C@@H]1C(N)=CN[C@H]1O",
 "reactions_kj_mol": [
  {
   "product": "Cc1c[nH]cc1N.O",
   "barrier": 212,
   "error": 2,
   "type": "loss of water"
  },
  {
   "product": "CC1C=NC=C1N.O",
   "barrier": 221,
   "error": 2,
   "type": "loss of water"
  },
  {
   "product": "C[C@@H](C=O)[C@H](N)C=N",
   "barrier": 301,
   "error": 3
  }
 ]
}